[R]C1=CC(=O)OC1=O with hydrogen fluoride (addition): computed barriers for 17 substituents R (electronic energies, gas phase; relative to separate molecules; closed-shell steps only; lowest routes found; ±3 kJ/mol)

R = dimethylamino: CN(C)C1=CC(=O)OC1=O.F → CN(C)C1(F)CC(=O)OC1=O

R,barrier relative to R = H / kJ/mol,reaction energy / kJ/mol
dimethylamino,-92,-7
hydroxy,-37,-35
tert-butyl,-18,-25
isopropyl,-15,-26
aminomethyl,-14,-34
methylsulfonyl,-12,-50
propargyl,-7,-30
acetoxy,-7,-39
4-cyanophenyl,-5,-9
chloromethyl,-5,-30
dimethylphosphino,-5,-18
mercapto,-4,-12
difluoromethyl,-3,-37
H,0,-26
acetyl,0,-31
chloro,3,-29
carboxy,19,-19
(R = H: 230 kJ/mol)